Hydrogen transfer between molecules, calculated (gas phase, no zero-point energy; relative to the pair in contact; products in contact)

(barrier, reaction energy; kcal/mol)
- C=C/C=C/S(C)(=O)=O.[CH2-]C#N → C=CC=C=S(C)(=O)[O-].CC#N: 10.8 ± 0.8, -0.8 ± 0.8
- C=C/C=C\C(=C)C.[OH-] → O.[CH-]=C/C=C\C(=C)C: 8.2 ± 0.3, +6.4 ± 0.3
- C=C/C=C\C(=C)C.[OH-] → C=C/[C-]=C\C(=C)C.O: 9.2 ± 0.3, +3.8 ± 0.3
- C/C=C/[SiH3].C[O-] → C/C=[C-]/[SiH3].CO: 2.4 ± 0.4, +1.1 ± 0.4
- C=C/C=C/C(F)(F)F.[OH-] → C=C/C=[C-]/C(F)(F)F.O: 2.3 ± 0.6, -3.2 ± 0.6
- C=C/C=C/c1cccs1.[CH2-]C#N → C=C/[C-]=C/c1cccs1.CC#N: 14.9 ± 0.9, +7.0 ± 0.8
- C=C/C=C/c1ccc(F)cc1.[O-]O → C=[C-]/C=C/c1ccc(F)cc1.OO: 16.8 ± 0.9, +14.4 ± 0.9
- C=C/C=C/[SiH3].[OH-] → C=C/[C-]=C/[SiH3].O: 4.0 ± 0.4, -0.8 ± 0.4
- C=C/C=C\C.[CH2-]C#N → C=C/[C-]=C\C.CC#N: 23.1 ± 0.6, +18.6 ± 0.6
- C=C/C=C\C1CO1.[CH2-]C#N → C=C[CH-]/C=C1/CO1.CC#N: 18.7 ± 0.7, +8.9 ± 0.8
- C=C/C=C/Cl.C[O-] → C=[C-]/C=C/Cl.CO: 11.2 ± 0.5, +10.7 ± 0.5
- C=C/C=C/C=C.C[O-] → C=[C-]/C=C/C=C.CO: 13.9 ± 0.3, +10.7 ± 0.3
- C=C/C=C\C.[CH2-]C#N → C=[C-]/C=C\C.CC#N: 21.2 ± 0.6, +18.4 ± 0.6
- C=C/C=C/Cl.C[O-] → CO.[CH-]=C/C=C/Cl: 13.5 ± 0.5, +13.0 ± 0.5
- C=C/C=C/c1cccs1.[CH2-]C#N → C=C/C=[C-]/c1cccs1.CC#N: 12.0 ± 0.9, +4.5 ± 0.8